Calculated reactions, lowest barriers found (gas phase, electronic energies; reactants and products apart; closed-shell steps only; machine-learned potential, ±1 kcal/mol)

From COC(=O)OCc1ccc(Cl)cc1.P

| product | barrier (kcal/mol) | reaction energy (kcal/mol) | kind |
|---|---|---|---|
| COC(OP)OCc1ccc(Cl)cc1 | 71.1 | 6.9 | addition |
| COP.O=COCc1ccc(Cl)cc1 | 76.9 | 4.0 |  |